Computed reactant, transition state and product (gas phase, no zero-point energy; from a machine-learned potential, ±0.8 kcal/mol)

C=CC(O/C=C/C(F)F)B(O)O → O=CC(C/C=C/B(O)O)C(F)F ([3,3] sigmatropic shift)

Start (Å)
C 0.326 0.900 1.625
C 0.377 -0.433 1.588
O 0.266 -1.229 0.503
C 0.129 -0.598 -0.779
C -1.229 -0.003 -0.984
C -1.446 1.120 -1.671
C 0.500 1.640 2.902
F 1.548 2.508 2.795
F 0.782 0.802 3.933
B 0.470 -1.713 -1.879
O 0.184 -1.515 -3.188
O 1.084 -2.862 -1.522
H 0.144 1.508 0.753
H 0.526 -1.017 2.483
H 0.887 0.193 -0.864
H -2.063 -0.585 -0.609
H -2.445 1.473 -1.876
H -0.621 1.720 -2.040
H -0.369 2.231 3.190
H -0.326 -0.714 -3.331
H 1.203 -2.897 -0.569

Saddle point (Å), 33 kcal/mol above the start
C 0.658 1.125 1.324
C 0.789 -0.239 1.204
O 1.263 -0.793 0.150
C 0.061 -0.545 -1.467
C -1.098 -0.088 -0.834
C -1.152 1.187 -0.328
C 0.150 1.786 2.556
F 1.190 2.288 3.284
F -0.503 0.906 3.358
B 0.210 -2.009 -2.061
O -0.354 -2.337 -3.257
O 0.890 -2.960 -1.398
H 1.190 1.764 0.634
H 0.340 -0.873 1.969
H 0.729 0.227 -1.835
H -1.829 -0.813 -0.496
H -1.976 1.512 0.291
H -0.517 1.956 -0.741
H -0.525 2.618 2.359
H -0.832 -1.615 -3.662
H 1.243 -2.568 -0.587

Product (Å), -17 kcal/mol from the start
C 0.429 0.844 1.402
C 0.627 -0.333 2.333
O 1.366 -1.251 2.071
C -0.344 -0.402 -1.888
C -0.347 -0.538 -0.556
C -0.714 0.540 0.414
C 0.129 2.102 2.179
F 1.099 2.318 3.104
F -1.043 1.970 2.859
B 0.026 -1.561 -2.876
O -0.368 -1.546 -4.180
O 0.751 -2.650 -2.507
H 1.357 0.998 0.850
H 0.019 -0.338 3.252
H -0.649 0.564 -2.285
H -0.067 -1.489 -0.110
H -1.600 0.251 0.984
H -0.968 1.452 -0.131
H 0.053 2.989 1.552
H -0.898 -0.781 -4.401
H 1.072 -2.607 -1.607

Bond lengths, start to saddle to product (Å; atoms in order): O3–C4 1.44, 2.03, 4.40; C1–C6 3.75, 2.45, 1.54